Computed reactions and their energies (electronic energies, gas phase; products in contact; closed-shell steps only)

C(C[CH+:2]c1cccc[cH:1]1)#[N:3] → C1#[N+:3][c:1]2ccccc2[CH2:2]C1 (rearrangement): broken C1-H4; formed C1-N3, C2-H4; energy change 0.24 ± 0.03 eV

N#CC[CH+:2]c1cc[cH:1]cc1 → N#CC[CH:2]1[C+]2C=C[CH:1]1C=C2 (ring closure (ring of 5)): formed C1-C2; energy change 3.12 ± 0.03 eV

N#CC[CH+][c:4]1cc[cH:1][cH:2][cH:3]1 → N#CC[CH+][C@:4]12C=C[C@@H:1]3[C@H:2]1[C@@H:3]32 (rearrangement): formed C1-C3, C2-C4; energy change 3.40 ± 0.03 eV

* * *

Clc1ccc([CH+:2]c2cccc[cH:1]2)[cH:3]c1 → Clc1ccc2[c:3](c1)[CH:1]1C=C[CH+]C=C1[CH2:2]2 (rearrangement): broken C3-H4; formed C1-C3, C2-H4; energy change 0.49 ± 0.04 eV

* * *

O=[C:2]([CH+:1]c1ccccc1)[OH:3] → [O+]#[C:2][CH:1](c1ccccc1)[OH:3] ([1,2] shift of a group): broken C2-O3; formed C1-O3; energy change 0.53 ± 0.02 eV

O[C:2]([CH+:1]c1ccccc1)=[O:3] → O[C:2]/[O+:3]=[CH:1]/c1ccccc1 ([1,2] shift of a group): broken C1-C2; formed C1-O3; energy change 1.76 ± 0.02 eV

OC([CH+:3][c:2]1cccc[cH:1]1)=[O:4] → [OH+]=C1[C@@H:3]2[C@H:1]3C=CC=C[C@:2]32[O:4]1 (rearrangement): formed C1-C3, C2-O4; energy change 1.74 ± 0.02 eV

O=[C:2]([CH+:1]c1ccccc1)[OH:3] → O=[C:2]=[C+:1]c1ccccc1.[OH2:3] (loss of water): broken C1-H4, C2-O3; formed O3-H4; energy change 2.02 ± 0.09 eV

O=C(O)[CH+:2]c1cc[cH:1]cc1 → O=C(O)[CH:2]1[C+]2C=C[CH:1]1C=C2 (ring closure (ring of 5)): formed C1-C2; energy change 3.07 ± 0.02 eV

* * *

O=[C:2]([CH+:1]c1ccccc1)[CH3:3] → [O+]#[C:2][CH2:3][CH2:1]c1ccccc1 (rearrangement): broken C1-C2, C3-H4; formed C1-C3, C1-H4; energy change -0.55 ± 0.02 eV

C[C:2]([CH+:1]c1ccccc1)=[O:3] → C[C:2][O:3][CH+:1]c1ccccc1 ([1,2] shift of a group): broken C1-C2; formed C1-O3; energy change 2.29 ± 0.02 eV

CC(=O)[CH+:2]c1cc[cH:1]cc1 → CC(=O)[CH:2]1[C+]2C=C[CH:1]1C=C2 (ring closure (ring of 5)): formed C1-C2; energy change 3.08 ± 0.02 eV